Computed activation energies (gas phase, electronic energies; relative to separate molecules; from a machine-learned potential, ±4 kJ/mol)

reactant: C(C=[CH2:4])=[CH2:3].O=C(Cc1ccn[cH:1][cH:2]1)OO
product: O=C(CC1=CC=N[C@@H:1]2[C@H:2]1[CH2:4]C=C[CH2:3]2)OO
bonds: formed C1–C3, C2–C4
barrier: 142 kJ/mol

reactant: C=C[CH:4]=[CH2:3].OOC([CH2:1]c1ccncc1)=[O:2]
product: C=C[CH:4]([O:2]/C(OO)=[CH:1]\c1ccncc1)[CH3:3]
bonds: broken C1–H5; formed O2–C4, H5–C3
barrier: 169 kJ/mol

reactant: C=C[CH:3]=[CH2:2].O=C(Cc1ccncc1)O[OH:1]
product: C=C[CH:3]([O:1]OC(=O)Cc1ccncc1)[CH3:2]
bonds: broken O1–H4; formed O1–C3, H4–C2
barrier: 182 kJ/mol